Hydrogen transfer between molecules, calculated (electronic energies, gas phase; relative to separate molecules; products in contact)

(barrier, reaction energy; kcal/mol)
- CCCCOP.F/C=C1/OC1=S → CCCC[O+]=P.FCC1=C([S-])O1: 31.4 ± 2.2, +29.3 ± 2.3
- OC1=CC1.[CH2-][S+](C)C → C[S+](C)C.[O-]C1=CC1: -9.8 ± 0.6, -16.5 ± 0.6
- CC1=C(Cl)PN1.O=CC1=CC1O → CC1=[NH+]P=C1Cl.[O-]/C=C1\CC1O: 24.8 ± 2.2, +16.8 ± 2.2
- CNNCCN.O=C=C=C(S)Cl → CN[NH2+]CCN.O=C=C=C([S-])Cl: -6.8 ± 0.8, -11.7 ± 0.8